Calculated reactions, lowest barriers found (gas phase, electronic energies)

reaction, barrier, reaction energy (kJ/mol)
C=C[C@@H]1C[C@@]1(O)F>>C/C=C/CC(=O)F  142 ± 2  -137 ± 2
C=C[C@@H]1C[C@@]1(O)F>>C=CC(C)C(=O)F  279 ± 2  -128 ± 2
C=C1C(O)=CNC1C>>CC1=C([O-])C=[NH+]C1C  193 ± 3  40 ± 2
C=C1C(O)=CNC1C>>CC1C/C1=C(\O)C=N  263 ± 9  83 ± 2
C=C1C(O)=CNC1C>>CC1=C(O)C=NC1C  336 ± 2  -45 ± 2
C=C1C(O)=CNC1C>>C=CC(=C)C(O)C=N  338 ± 2  54 ± 2